Computed reactions, easiest found (gas phase, electronic energies; reactants and products apart; closed-shell steps only; from a machine-learned potential)

From C[C@H](N)CC#C[Si@H](C)N(C)C
- C=C=C[SiH](C)N(C)C.CC=N: barrier 2.27 ± 0.03 eV; energy change 1.16 ± 0.03 eV
- C=C=C[SiH](C)N(C)C.C=CN: barrier 2.76 ± 0.03 eV; energy change 1.29 ± 0.03 eV
- C[C@H](N)[C@H]1C=C1[Si@H](C)N(C)C: barrier 3.52 ± 0.09 eV; energy change 1.10 ± 0.03 eV
- C.CN(C)[SiH](C)C#CCC=N: barrier 3.94 ± 0.09 eV; energy change 0.85 ± 0.03 eV  (loss of methane)
- C[C@@H](C#C[Si@H](C)N(C)C)CN: barrier 4.40 ± 0.03 eV; energy change 0.11 ± 0.03 eV

From CN(C(=O)O)C([SiH3])CN
- CNC([SiH3])CN.O=C=O: barrier 1.86 ± 0.03 eV; energy change 0.30 ± 0.03 eV  (loss of carbon dioxide)
- CN1C(=O)NCC1[SiH3].O: barrier 2.09 ± 0.03 eV; energy change 0.11 ± 0.03 eV  (loss of water)
- CN1C([SiH3])CNC1(O)O: barrier 2.35 ± 0.03 eV; energy change 0.65 ± 0.03 eV
- CN=C(O)O.N/C=C\[SiH3]: barrier 3.06 ± 0.03 eV; energy change 1.25 ± 0.03 eV
- CN=C(O)O.N/C=C/[SiH3]: barrier 3.18 ± 0.03 eV; energy change 1.22 ± 0.03 eV

From C=NC1(OC(=O)F)CO1
- O=C(F)OC/N=C1\CO1: barrier 1.37 ± 0.03 eV; energy change 0.08 ± 0.03 eV  ([3,3] sigmatropic shift)
- C=NC(=O)COC(=O)F: barrier 1.63 ± 0.03 eV; energy change -1.16 ± 0.03 eV
- C/N=C(\C=O)OC(=O)F: barrier 2.23 ± 0.03 eV; energy change -0.69 ± 0.03 eV
- O=C(F)OC1=NCOC1: barrier 2.33 ± 0.03 eV; energy change -1.02 ± 0.03 eV  ([1,3] shift of a group)
- O=C(F)OC1=NCCO1: barrier 2.35 ± 0.03 eV; energy change -1.26 ± 0.03 eV  ([1,3] shift of a group)
- C=NC(=O)OCC(=O)F: barrier 2.90 ± 0.03 eV; energy change -1.29 ± 0.03 eV

From O=P(O)(O)OP(=O)(O)OC[SiH3]
- O=P([O-])(OC[SiH3])O[P+](O)(O)O: barrier 0.49 ± 0.03 eV; energy change 0.47 ± 0.03 eV  ([1,5] hydrogen shift)
- O=P1(O)OC[SiH2]O[PH](O)(O)O1: barrier 1.51 ± 0.03 eV; energy change 0.20 ± 0.03 eV
- O=P(O)(O)O[PH]1(O)OC[SiH2]O1: barrier 2.09 ± 0.03 eV; energy change 0.19 ± 0.03 eV

From N#C[C@H]1CCN(O)[C@H]1O
- N=C=CCCN(O)C=O: barrier 1.70 ± 0.03 eV; energy change 0.79 ± 0.03 eV
- N#C[C@H]1CC=N[C@H]1O.O: barrier 2.76 ± 0.03 eV; energy change -1.03 ± 0.03 eV  (loss of water)
- N#CC1CCN=C1O.O: barrier 2.97 ± 0.03 eV; energy change -1.45 ± 0.03 eV  (loss of water)
- N=C1ON2CC[C@H]1[C@@H]2O: barrier 3.04 ± 0.03 eV; energy change 0.08 ± 0.03 eV
- N#CC(C=O)CC=N.O: barrier 3.13 ± 0.03 eV; energy change -0.69 ± 0.03 eV  (loss of water)

From CC1=C(P)C1=O
- CC1=C(O)C1=P: barrier 1.99 ± 0.02 eV; energy change 0.53 ± 0.02 eV  ([1,5] hydrogen shift)
- CC(=C=O)C=P: barrier 2.25 ± 0.02 eV; energy change -0.85 ± 0.02 eV
- CC(=O)C#CP: barrier 2.63 ± 0.02 eV; energy change -0.34 ± 0.02 eV

From CC1=C(N)C1O.CC1=CC2CN12
- CC1=C(O)[C@]1(N)[C@@]1(C)C[C@@H]2CN21: barrier 1.29 ± 0.04 eV; energy change -1.32 ± 0.04 eV  (addition)

From C[C@H]1C[C@@H]1[CH+]CN
- C[C@@]12C[C@H]1[C@H]2C[NH3+]: barrier 1.35 ± 0.02 eV; energy change -0.10 ± 0.02 eV
- CC[CH+]/C=C/CN: barrier 1.58 ± 0.02 eV; energy change -0.15 ± 0.02 eV

From C=NCC#CC.FC1(S)CCN1
- C=NC/C(=C\C)[C@H]1C[C@](F)(S)N1: barrier 2.89 ± 0.09 eV; energy change -1.64 ± 0.04 eV  (addition)

From CN/C=N/N.NC#CCCBr
- CNC(NN)C(=C=N)CCBr: barrier 0.68 ± 0.03 eV; energy change -0.88 ± 0.03 eV  (addition)
- CNC(N=N)/C(N)=C/CCBr: barrier 1.42 ± 0.03 eV; energy change -1.39 ± 0.03 eV  (addition)
- C/N=C\N(N)/C(=C/N)CCBr: barrier 1.80 ± 0.03 eV; energy change -1.28 ± 0.03 eV  (addition)

From C=C[C@]1(C)C[C@@]1(C)F
- C=C(F)C/C(C)=C\C: barrier 1.71 ± 0.03 eV; energy change -0.38 ± 0.02 eV
- C=C(F)C/C(C)=C/C: barrier 2.23 ± 0.03 eV; energy change -0.36 ± 0.02 eV

From COC1(N=C=S)CS1
- CO/C(C[S-])=N/C#[S+]: barrier 1.77 ± 0.09 eV; energy change 1.73 ± 0.09 eV  (ring opening)
- CO/C(C=S)=N/C=S: barrier 2.00 ± 0.02 eV; energy change 0.39 ± 0.02 eV
- COC(C=S)N=C=S: barrier 2.08 ± 0.03 eV; energy change 0.19 ± 0.02 eV
- COC1=CS1.N#CS: barrier 2.49 ± 0.02 eV; energy change 2.69 ± 0.02 eV
- CSCC(=O)N=C=S: barrier 2.56 ± 0.03 eV; energy change -1.10 ± 0.02 eV
- C=O.S=C/N=C1/CS1: barrier 2.69 ± 0.02 eV; energy change 1.57 ± 0.02 eV  (loss of formaldehyde)
- C=O.S=C/N=C1\CS1: barrier 2.81 ± 0.03 eV; energy change 1.54 ± 0.02 eV  (loss of formaldehyde)
- SC1=NC2(CS2)OC1: barrier 3.15 ± 0.02 eV; energy change -0.18 ± 0.02 eV